Calculated reactions (electronic energies, gas phase; closed-shell steps only)

Reactant: C=C(Cl)C(C)/C=N/C
Product: C=N[C@H]1[C@H](C)[C@@]1(C)Cl
Barrier: 62.9 ± 0.7 kcal/mol

Reactant: C=C(Cl)C(C)/C=N/C
Product: C=C(Cl)/C(C)=C\NC
Barrier: 65.5 ± 0.6 kcal/mol

Reactant: C=C(Cl)C(C)/C=N/C
Product: CN[C@H]1C=C(Cl)[C@@H]1C
Barrier: 67.6 ± 0.6 kcal/mol

Reactant: C=C(Cl)C(C)/C=N/C
Product: C/N=C/[C@]1(C)C[C@@H]1Cl
Barrier: 70.0 ± 0.6 kcal/mol

Reactant: C=C(Cl)C(C)/C=N/C
Product: C#CC(C)/C=N/C.Cl
Barrier: 70.9 ± 0.6 kcal/mol

Reactant: CCOC(CC)(CF)SCl
Product: C/C=C(\CF)OCC.SCl
Barrier: 51.6 ± 0.7 kcal/mol

Reactant: CCOC(CC)(CF)SCl
Product: CCO/C(=C\F)CC.SCl
Barrier: 53.2 ± 0.7 kcal/mol

Reactant: CCOC(CC)(CF)SCl
Product: C=C.CCC(O)(CF)SCl
Barrier: 65.6 ± 0.7 kcal/mol

Reactant: CCOC(CC)(CF)SCl
Product: CC/C(=C/F)SCl.CCO
Barrier: 71.8 ± 0.7 kcal/mol

Reactant: C/C=C(\C)[BH-](P)[N+](C)(Cl)CC
Product: C/C=C(\C)BN(C)CC.PCl
Barrier: 23.6 ± 2.2 kcal/mol

Reactant: CC1(C(=O)Br)C=C=CC=C1
Product: C#C/C=C\C=C(/C)C(=O)Br
Barrier: 24.1 ± 0.7 kcal/mol

Reactant: CC1(C(=O)Br)C=C=CC=C1
Product: CC1(C(=O)Br)C#CC=CC1
Barrier: 50.1 ± 0.7 kcal/mol

Reactant: C=C(CC)[SiH](C)N
Product: CC[C@H]1C[Si@]1(C)N
Barrier: 73.8 ± 2.1 kcal/mol

Reactant: C=C(CC)[SiH](C)N
Product: C=CCC.C[SiH]=N
Barrier: 77.2 ± 0.5 kcal/mol

Reactant: C=C(CC)[SiH](C)N
Product: CC[C@]1(C)N[Si@H]1C
Barrier: 78.0 ± 0.5 kcal/mol

Reactant: C=C(CC)[SiH](C)N
Product: CC[C@]1(C)N[Si@@H]1C
Barrier: 78.6 ± 0.5 kcal/mol

Reactant: C=C(CC)[SiH](C)N
Product: C.C=C(CC)[SiH]=N
Barrier: 83.5 ± 0.5 kcal/mol

Reactant: CC(C)[C@H]1O[C@H]1CF
Product: CC(C)C(=O)CCF
Barrier: 58.6 ± 2.1 kcal/mol

Reactant: CC(C)[C@H]1O[C@H]1CF
Product: CC(C)CC(=O)CF
Barrier: 62.6 ± 2.1 kcal/mol

Reactant: C=C/C=C(SC)\C(Cl)=N\CC
Product: CCN1CC=CC(SC)=C1Cl
Barrier: 27.5 ± 0.8 kcal/mol

Reactant: C=C/C=C(SC)\C(Cl)=N\CC
Product: C=C=C/C(SC)=C(/Cl)NCC
Barrier: 42.9 ± 0.8 kcal/mol

Reactant: C=C/C=C(SC)\C(Cl)=N\CC
Product: C=C=CC(=C=NCC)SC.Cl
Barrier: 52.3 ± 0.8 kcal/mol

Reactant: C=C/C=C(SC)\C(Cl)=N\CC
Product: C=CC/C(SC)=C(Cl)/N=C/C
Barrier: 85.3 ± 0.8 kcal/mol

Reactant: COC(C)C#CNS
Product: COC(C)C=C=[NH+][S-]
Barrier: 43.2 ± 0.6 kcal/mol

Reactant: COC(C)C#CNS
Product: C=O.CC=C=CNS
Barrier: 47.5 ± 0.6 kcal/mol

Reactant: COC(C)C#CNS
Product: CC=C=C=NS.CO
Barrier: 58.1 ± 0.6 kcal/mol

Reactant: COC(C)C#CNS
Product: C=CC#CNS.CO
Barrier: 68.2 ± 0.6 kcal/mol

Reactant: COC(C)C#CNS
Product: COC(C)=C=C=NS.[H][H]
Barrier: 80.3 ± 0.6 kcal/mol

Reactant: CC1=CCC(C)(Br)C1=O
Product: Br.CC1=CC=C(C)C1=O
Barrier: 55.0 ± 0.7 kcal/mol

Reactant: CC1=CCC(C)(Br)C1=O
Product: C[C@]12CC[C@](Br)(C1)C2=O
Barrier: 79.5 ± 2.1 kcal/mol

Reactant: CC1=CCC(C)(Br)C1=O
Product: C=CC(C)C(=O)C(=C)Br
Barrier: 91.7 ± 0.7 kcal/mol

Reactant: CC1=CCC(C)(Br)C1=O
Product: CC1=C(O)C(C)(Br)C=C1
Barrier: 100.6 ± 0.6 kcal/mol

Reactant: COCC(C)CBr
Product: Br.C=C(C)COC
Barrier: 58.1 ± 0.5 kcal/mol

Reactant: COCC(C)CBr
Product: COCC(C)(C)Br
Barrier: 62.1 ± 0.5 kcal/mol

Reactant: COCC(C)CBr
Product: COCCC(C)Br
Barrier: 72.3 ± 0.6 kcal/mol

Reactant: COCC(C)CBr
Product: C.CC(C=O)CBr
Barrier: 90.3 ± 2.1 kcal/mol

Reactant: COCC(C)CBr
Product: COC(C)CCBr
Barrier: 107.5 ± 0.6 kcal/mol

Reactant: C/C(O)=C1/C(=O)C=CC1F
Product: CC(=O)C1=C(O)C=CC1F
Barrier: 6.9 ± 0.7 kcal/mol

Reactant: C/C(O)=C1/C(=O)C=CC1F
Product: C/C(O)=C1/C(O)=CC=C1F
Barrier: 115.9 ± 0.7 kcal/mol

Reactant: COCC1CCNO1
Product: COCC(=O)CCN
Barrier: 66.5 ± 2.1 kcal/mol

Reactant: COCC1CCNO1
Product: CO/C=C\CCNO
Barrier: 68.7 ± 0.7 kcal/mol

Reactant: COCC1CCNO1
Product: C=CC(COC)ON
Barrier: 82.1 ± 0.6 kcal/mol